Calculated reactions (gas phase, no zero-point energy; reactants and products apart; closed-shell steps only; machine-learned potential)

C[C:3]1=C([NH:4]N)C1.NC1C[N:1]=[N:2]1 → C[C@@:3]1([N:1]2C[C@H](N)[NH:2]2)C/C1=[N:4]\N (addition): broken N4-H5; formed N1-C3, N2-H5; activation energy 96 ± 3 kJ/mol, reaction energy -137 ± 3 kJ/mol

CN1S[C@:1]2(C)ON[C@H]1C[S:2]2 → CN1[S+]=[C:1](C)ONC1C[S-:2] (ring opening): broken C1-S2; activation energy 200 ± 3 kJ/mol, reaction energy +186 ± 3 kJ/mol

CN1S[C@@:1]2([CH3:2])SC[C@@H]1N[O:3]2 → CN1S[C:1](=[CH2:2])SCC1N[OH:3] (rearrangement): broken C1-O3, C2-H4; formed O3-H4; activation energy 336 ± 3 kJ/mol, reaction energy +23 ± 3 kJ/mol

CN1[C@H]2CS[C@@:2](C)([S:1]1)[O:3][NH:4]2 → CN1C2CS[C:2](C)([SH+:1]1)[N:4]2[O-:3] (rearrangement): broken C2-O3, N4-H5; formed S1-H5, C2-N4; activation energy 369 ± 9 kJ/mol, reaction energy +240 ± 3 kJ/mol

C[C@:1]1(CN)[CH2:2][C@H:3](C=O)[O:4]1 → C[C:1](CN)=[CH2:2].O=C[CH:3]=[O:4] (retro-[2+2] cycloaddition): broken C1-O4, C2-C3; activation energy 232 ± 3 kJ/mol, reaction energy +68 ± 3 kJ/mol

C[C@:1]1(C[NH2:2])C[C@H](C=O)[O:3]1 → C[C@:1]1(C[C@H](C=O)[O-:3])C[NH2+:2]1 (rearrangement): broken C1-O3; formed C1-N2; activation energy 250 ± 3 kJ/mol, reaction energy +246 ± 3 kJ/mol

C[C@:1]1(CN)[CH2:2][C@H:3](C=O)[O:4]1 → C[C:1](CN)=[O:4].O=C[CH:3]=[CH2:2] (retro-[2+2] cycloaddition): broken C1-C2, C3-O4; activation energy 252 ± 3 kJ/mol, reaction energy +13 ± 3 kJ/mol

C[C@]1(CN)C[C@H:1]([CH:2]=O)[O:3]1 → CC(CN)(C[CH:1]=[C:2]=O)[OH:3] (rearrangement): broken C1-O3, C2-H4; formed O3-H4; activation energy 321 ± 3 kJ/mol, reaction energy -36 ± 3 kJ/mol

C[C@]1(CN)[CH2:1][C@H](C=O)[O:2]1 → C[C@]1(CN)[CH-:1][C@H](C=O)[OH+:2]1 (hydrogen shift): broken C1-H3; formed O2-H3; activation energy 393 ± 3 kJ/mol, reaction energy +372 ± 3 kJ/mol

N/C(=C/[CH2:2][F:3])N=[CH2:1] → N/C(C=[CH2:2])=N/[CH2:1][F:3] ([1,5] shift of a group): broken C2-F3; formed C1-F3; activation energy 134 ± 2 kJ/mol, reaction energy -35 ± 2 kJ/mol

N/C(=C/[CH2:2]F)N=[CH2:1] → NC(/C=[CH:2]/F)=N/[CH3:1] ([1,5] hydrogen shift): broken C2-H3; formed C1-H3; activation energy 134 ± 2 kJ/mol, reaction energy -23 ± 2 kJ/mol

N/C(=C/[CH2:2]F)N=[CH2:1] → NC(/C=[CH:2]\F)=N/[CH3:1] ([1,5] hydrogen shift): broken C2-H3; formed C1-H3; activation energy 136 ± 2 kJ/mol, reaction energy -21 ± 2 kJ/mol

N/C(N=[CH2:1])=[CH:2]/CF → NC1=N[CH2:1][CH:2]1CF (ring closure (ring of 4)): formed C1-C2; activation energy 150 ± 2 kJ/mol, reaction energy -17 ± 2 kJ/mol

C=N/[C:1](N)=C\[CH2:2][F:3] → C=N[C:1](N)(C=[CH2:2])[F:3] ([1,3] shift of a group): broken C2-F3; formed C1-F3; activation energy 156 ± 2 kJ/mol, reaction energy -11 ± 2 kJ/mol

C=N/C(=C\[CH2:2][F:3])[NH2:1] → C=NC(C=[CH2:2])=[NH:1].[FH:3] (loss of hydrogen fluoride): broken N1-H4, C2-F3; formed F3-H4; activation energy 204 ± 2 kJ/mol, reaction energy +32 ± 2 kJ/mol

COC(C)(F)C/[CH:1]=N\[S:2][S:3][CH3:4] → COC(C)(F)C[CH2:1]N=[S:2].[S:3]=[CH2:4] (fragmentation): broken S2-S3, C4-H5; formed C1-H5; activation energy 229 ± 3 kJ/mol, reaction energy +219 ± 9 kJ/mol

COC(C)(F)C/C=N\[S:1][S:2][CH3:3] → COC(C)(F)C/C=N\[SH:1].[S:2]=[CH2:3] (fragmentation): broken S1-S2, C3-H4; formed S1-H4; activation energy 326 ± 3 kJ/mol, reaction energy +143 ± 3 kJ/mol

C/C(S)=C/SC([NH2:1])=[O:2] → C/C(S)=C/SC(=[NH:1])[OH:2] ([1,3] hydrogen shift): broken N1-H3; formed O2-H3; activation energy 205 ± 2 kJ/mol, reaction energy +67 ± 2 kJ/mol

C/C(S)=C/[S:1][C:2](=O)[NH2:3] → C/C(S)=C/[SH:1].O=[C:2]=[NH:3] (loss of isocyanic acid): broken S1-C2, N3-H4; formed S1-H4; activation energy 222 ± 2 kJ/mol, reaction energy +76 ± 2 kJ/mol

NO[C@@]1(C(Cl)Cl)[NH:1][C@@H:2]1[NH2:3] → NOC(C(Cl)Cl)([NH2:1])[CH:2]=[NH:3] (rearrangement): broken N1-C2, N3-H4; formed N1-H4; activation energy 155 ± 3 kJ/mol, reaction energy -66 ± 3 kJ/mol

N[O:1][C@@:2]1(C(Cl)Cl)[NH:3][C@@H:4]1N → N[O:1][CH:4](N)[C:2](C(Cl)Cl)=[NH:3] (rearrangement): broken O1-C2, N3-C4; formed O1-C4; activation energy 168 ± 3 kJ/mol, reaction energy -71 ± 3 kJ/mol

NO[C@@]1(C(Cl)Cl)[NH:1][C@@H:2]1[NH2:3] → NOC1(C(Cl)Cl)[N:1]=[CH:2]1.[NH3:3] (loss of ammonia): broken N1-H4, C2-N3; formed N3-H4; activation energy 244 ± 3 kJ/mol, reaction energy +102 ± 3 kJ/mol

NO[C@]1([CH:1](Cl)Cl)[C@@H](N)[NH:2]1 → NO[C@]1([C-:1](Cl)Cl)[C@@H](N)[NH2+:2]1 ([1,3] hydrogen shift): broken C1-H3; formed N2-H3; activation energy 257 ± 3 kJ/mol, reaction energy +205 ± 3 kJ/mol

C=C[O:1][CH:2]=O.C[Si@H:3]1N[C@H:4]1F → C=C[O:1][Si@@H:3](C)N[C@@H:4](F)[CH:2]=O (two become one): broken O1-C2, Si3-C4; formed O1-Si3, C2-C4; activation energy 86 ± 3 kJ/mol, reaction energy -287 ± 3 kJ/mol

C[Si@H:3]1N[C@H]1F.O=CO[CH:2]=[CH2:1] → C[Si@:3]1([CH2:1][CH2:2]OC=O)N[C@H]1F (addition): broken Si3-H4; formed C1-Si3, C2-H4; activation energy 114 ± 3 kJ/mol, reaction energy -157 ± 3 kJ/mol

C=C[O:1][CH:2]=O.C[Si@H:3]1N[C@H]1F → C=C[O:1][Si@:3]1(C)N[C@H]1F.O=[CH2:2] (exchange): broken O1-C2, Si3-H4; formed O1-Si3, C2-H4; activation energy 116 ± 3 kJ/mol, reaction energy -90 ± 3 kJ/mol

CCC(=N)[C@@H:1]([Br:2])[C@H:3](O)[N:4]=[NH:5] → CCC(=N)/[CH:1]=[CH:3]\O.[BrH:2].[N:4]#[N:5] (fragmentation): broken C1-Br2, C3-N4, N5-H6; formed Br2-H6; activation energy 165 ± 3 kJ/mol, reaction energy -194 ± 3 kJ/mol

CCC(=[NH:1])[C@@H:2](Br)[C@@H:3](N=N)[OH:4] → CC/C([NH2:1])=[CH:2]/Br.N=N[CH:3]=[O:4] (fragmentation): broken C2-C3, O4-H5; formed N1-H5; activation energy 186 ± 3 kJ/mol, reaction energy +73 ± 3 kJ/mol

CCC(=[NH:1])[C@@H:2](Br)[C@@H:3](N=N)[OH:4] → CC/C([NH2:1])=[CH:2]\Br.N=N[CH:3]=[O:4] (fragmentation): broken C2-C3, O4-H5; formed N1-H5; activation energy 193 ± 3 kJ/mol, reaction energy +87 ± 3 kJ/mol

CCC(=N)[C@@H:1](Br)[C@H](O)[N:2]=N → CC/C([NH-])=[C:1](\Br)C(O)[NH+:2]=N ([1,3] hydrogen shift): broken C1-H3; formed N2-H3; activation energy 232 ± 3 kJ/mol, reaction energy +160 ± 3 kJ/mol

CC[C:1]([C@@H](Br)[C@H](O)N=[NH:3])=[NH:2] → CC[C@:1]1([NH2:2])[C@@H](Br)[C@H](O)N=[N:3]1 (rearrangement): broken N3-H4; formed C1-N3, N2-H4; activation energy 301 ± 3 kJ/mol, reaction energy -56 ± 3 kJ/mol

C[C@@H]1[C:1](=S)[C@H:2]1[SiH2:3]Cl → CC([CH:1]=S)/[CH:2]=[SiH:3]/Cl (rearrangement): broken C1-C2, Si3-H4; formed C1-H4; activation energy 173 ± 2 kJ/mol, reaction energy +50 ± 2 kJ/mol

C[C@@H]1C(=[S:1])[C@H:2]1[SiH2:3]Cl → CC1C([S:1][SiH2:3]Cl)=[CH:2]1 ([1,3] shift of a group): broken C2-Si3; formed S1-Si3; activation energy 193 ± 2 kJ/mol, reaction energy +19 ± 2 kJ/mol

C[C@@H:1]1[C:2](=S)[C@H:3]1[SiH2]Cl → C/[C:1]([CH:2]=S)=[CH:3]/[SiH2]Cl (rearrangement): broken C1-H4, C2-C3; formed C2-H4; activation energy 265 ± 9 kJ/mol, reaction energy -71 ± 2 kJ/mol

CC(=C(C#N)[NH:2][NH2:3])[CH3:1] → CC(C(C#N)=[NH:2])=[CH2:1].[NH3:3] (loss of ammonia): broken C1-H4, N2-N3; formed N3-H4; activation energy 210 ± 2 kJ/mol, reaction energy -39 ± 2 kJ/mol

CC(=C(C#[N:2])NN)[CH3:1] → CC(C(=C=[NH:2])NN)=[CH2:1] ([1,5] hydrogen shift): broken C1-H3; formed N2-H3; activation energy 273 ± 2 kJ/mol, reaction energy +123 ± 2 kJ/mol

CC[BH-]1C(C)([SH:1])[SH+:2]1 → CC[BH-]1C(C)([SH2+:1])[S:2]1 ([1,3] hydrogen shift): broken S2-H3; formed S1-H3; activation energy 144 ± 2 kJ/mol, reaction energy +120 ± 2 kJ/mol

CC[BH-:1]1[C:2](C)(S)[SH+:3]1 → CC[BH2:1].C[C:2](S)=[S:3] (fragmentation): broken B1-C2, B1-S3, S3-H4; formed B1-H4; activation energy 163 ± 2 kJ/mol, reaction energy +131 ± 2 kJ/mol

CC[BH-:1]1[C:2](C)([SH:3])[SH+:4]1 → CC[B:1]([CH:2](C)[SH:4])[SH:3] (rearrangement): broken B1-S4, B1-H5, C2-S3; formed B1-S3, C2-H5; activation energy 319 ± 2 kJ/mol, reaction energy -114 ± 2 kJ/mol